Computed reactions, easiest found (electronic energies, gas phase; products apart; closed-shell steps only)

O=NOCCCCBr
→ N=O.O=CCCCBr: barrier 176 ± 2 kJ/mol, reaction energy 47 ± 9 kJ/mol
→ C=CCCBr.O=NO: barrier 246 ± 2 kJ/mol, reaction energy 70 ± 2 kJ/mol
→ Br.C=CCCON=O: barrier 251 ± 3 kJ/mol, reaction energy 89 ± 2 kJ/mol
→ O=NC(Br)CCCO: barrier 265 ± 3 kJ/mol, reaction energy -10 ± 2 kJ/mol
→ C=O.O=NCCCBr: barrier 266 ± 2 kJ/mol, reaction energy 68 ± 2 kJ/mol
→ C1CCOC1.O=NBr: barrier 270 ± 2 kJ/mol, reaction energy 23 ± 2 kJ/mol
→ O=NC(CBr)CCO: barrier 285 ± 3 kJ/mol, reaction energy -11 ± 2 kJ/mol


O=P(O)(O)CCCCF
→ O.O=P(=O)CCCCF: barrier 201 ± 3 kJ/mol, reaction energy 179 ± 3 kJ/mol
→ C=CCCP(=O)(O)O.F: barrier 264 ± 3 kJ/mol, reaction energy 49 ± 3 kJ/mol
→ OP(O)(O)=CCCCF: barrier 284 ± 3 kJ/mol, reaction energy 184 ± 3 kJ/mol
→ CCCCF.O=P(=O)O: barrier 285 ± 3 kJ/mol, reaction energy 174 ± 3 kJ/mol
→ OP1(O)(O)CC1CCF: barrier 304 ± 3 kJ/mol, reaction energy 243 ± 3 kJ/mol